Computed activation energies (gas phase, no zero-point energy; relative to separate molecules; closed-shell steps only)

{"reactant": "C=NC#C/C(S)=N/N", "reactions_kj_mol": [{"product": "C=[N+]=C=C/C([S-])=N/N", "barrier": 188, "error": 2, "type": "[1,3] hydrogen shift"}, {"product": "NN1CN=C=C=C1S", "barrier": 210, "error": 2, "type": "ring closure (ring of 6)"}, {"product": "NN=C=C=C=NCS", "barrier": 239, "error": 2, "type": "[1,5] shift of a group"}, {"product": "NNC(S)=C=C1C=N1", "barrier": 293, "error": 2}]}
{"reactant": "CON[C@H](C)[C@@](C)(O)F", "reactions_kj_mol": [{"product": "CONC(C)C(C)=O.F", "barrier": 190, "error": 3, "type": "loss of hydrogen fluoride"}, {"product": "CON/C(C)=C(\\C)O.F", "barrier": 247, "error": 3, "type": "loss of hydrogen fluoride"}, {"product": "C=C(O)C(C)NOC.F", "barrier": 251, "error": 3, "type": "loss of hydrogen fluoride"}, {"product": "CC(=N)C(C)(O)F.CO", "barrier": 265, "error": 3, "type": "loss of methanol"}]}
{"reactant": "C=C1CPC1=C.C=C1NC1OC", "reactions_kj_mol": [{"product": "CO[C@H]1N[C@@]12CCC1=C(CP1)C2", "barrier": 87, "error": 4, "type": "[4+2] cycloaddition"}, {"product": "CO[C@H]1N[C@@]12CCC1=C(C2)PC1", "barrier": 93, "error": 4, "type": "[4+2] cycloaddition"}, {"product": "C=C1PC[C@]1(C)CC1=N[C@H]1OC", "barrier": 107, "error": 4, "type": "addition"}, {"product": "C=C1PC[C@H]1CN1C(=C)[C@@H]1OC", "barrier": 245, "error": 4, "type": "addition"}, {"product": "C=C1CP([C@]2(C)N[C@H]2OC)C1=C", "barrier": 252, "error": 4, "type": "addition"}]}
{"reactant": "N=C(N)CCS.N=C1C=NCO1", "reactions_kj_mol": [{"product": "N=C(N)CCS.Nc1cnco1", "barrier": 112, "error": 4}, {"product": "NC(N)(CCS)/N=C1/C=NCO1", "barrier": 174, "error": 4, "type": "addition"}, {"product": "N/C(CCS)=N/C1(N)C=NCO1", "barrier": 211, "error": 4, "type": "addition"}]}
{"reactant": "CC1OC(=O)S1.CC[C@H]1N[C@@H]1S", "reactions_kj_mol": [{"product": "CC[C@H]1N[C@@H]1SC(=O)S[C@H](C)O", "barrier": 193, "error": 4}, {"product": "CC[C@H]1N[C@@H]1SS[C@H](C)OC=O", "barrier": 325, "error": 9}]}
{"reactant": "C/C=N/N(SC)C(N)=O", "reactions_kj_mol": [{"product": "C/C=N/N(SC)C(=N)O", "barrier": 218, "error": 3, "type": "[1,3] hydrogen shift"}, {"product": "C/C=N/N=C(/N)O.C=S", "barrier": 233, "error": 3}, {"product": "C=S.CC/N=N/C(N)=O", "barrier": 235, "error": 3}, {"product": "C/C=N/NC(N)=O.C=S", "barrier": 291, "error": 3}]}
{"reactant": "CC(=O)C1(C(C)=O)CC1", "reactions_kj_mol": [{"product": "C=C1OC(C)(O)C12CC2", "barrier": 267, "error": 2}, {"product": "C=C(O)C1(C(C)=O)CC1", "barrier": 279, "error": 2, "type": "[1,3] hydrogen shift"}, {"product": "C=C=O.CC(=O)C1CC1", "barrier": 367, "error": 2, "type": "loss of ketene"}, {"product": "CC1(O)CC(=O)C12CC2", "barrier": 383, "error": 2}]}
{"reactant": "NC#CC(O)(O)F", "reactions_kj_mol": [{"product": "F.NC#CC(=O)O", "barrier": 123, "error": 2, "type": "loss of hydrogen fluoride"}, {"product": "NC(F)=C=C(O)O", "barrier": 171, "error": 2, "type": "[1,3] shift of a group"}, {"product": "NC#CC(=O)F.O", "barrier": 183, "error": 2, "type": "loss of water"}, {"product": "C#CN.O=C(O)F", "barrier": 242, "error": 2}, {"product": "NC(O)=C=C(O)F", "barrier": 252, "error": 2, "type": "[1,3] shift of a group"}]}